Easiest reactions found, calculated (gas phase, electronic energies; products apart; from a machine-learned potential)

reaction, barrier, reaction energy (kcal/mol)
OCC1CN1[SiH3] >> C1O[SiH2]N2CC12.[H][H]  41.5 ± 0.4  -9.2 ± 0.4
OCC1CN1[SiH3] >> O/C=C/CN[SiH3]  70.8 ± 0.4  -11.9 ± 0.4
OCC1CN1[SiH3] >> CC(CO)N=[SiH2]  72.3 ± 2.0  5.9 ± 0.4
OCC1CN1[SiH3] >> OC1CN([SiH3])C1  81.3 ± 0.5  -0.6 ± 0.4
OCC1CN1[SiH3] >> C=C1CN1[SiH3].O  82.9 ± 0.4  20.2 ± 0.4
OCC1CN1[SiH3] >> C=O.[SiH3]N1CC1  86.6 ± 0.4  23.8 ± 0.4